Substituent effects on [R]C1CN1 with silane, computed (gas phase, no zero-point energy; reactants and products apart; closed-shell steps only; lowest routes found; from a machine-learned potential, ±2 kJ/mol)

R = allyl: C=CCC1CN1.[SiH4] → C=CCC=C.N[SiH3]

| R | barrier relative to R = H (kJ/mol) | reaction energy (kJ/mol) |
|---|---|---|
| H | 0 | -157 |
| isopropenyl | +1 | -168 |
| cyclopropyl | +11 | -154 |
| allyl | +16 | -150 |
| fluoro | +19 | -150 |
(R = H: 219 kJ/mol)